Ring closure (ring of 4), calculated reaction energy (gas phase, electronic energies; closed-shell steps only)

reaction energy in kcal/mol
C=C(S)C(Br)=C=O | O=C1CC(S)=C1Br | -8.6 ± 0.5
C=C(N=N)C(C)C | CC(C)C1=NNC1 | +3.4 ± 0.5
CN/C=C/C=C/N | CN[C@H]1C=C[C@@H]1N | +18.3 ± 0.5
C=NC(=C)C(=N)ONCC | CCNOC(=N)C1=NCC1 | +3.2 ± 0.7
C=C(N)C(=C)NOC | CONC1=C(N)CC1 | +8.2 ± 0.6
C#CC(=C)C(=C)OC | C#CC1=C(OC)CC1 | +7.7 ± 0.3
C=C/C(F)=C(\O)C(=C)N | C=CC1(F)CC(N)=C1O | +5.3 ± 0.6
C=C(/C=C\Cl)CC | CCC1=CC(Cl)C1 | +4.8 ± 0.5
CNC1=C=NC=CC1 | CNC1=C2N=CC2C1 | +24.8 ± 0.6
C/C(N)=C/C=N | CC1(N)C=CN1 | +28.9 ± 0.4
C=NC1=C(C)C(O)(O)C1 | CC12CN=C1CC2(O)O | +28.7 ± 0.6
OC1(O)C=C=NN=C1F | OC1(O)C=C2N=NC21F | +33.6 ± 0.6